Lowest calculated barriers found (gas phase, no zero-point energy; products apart; from a machine-learned potential, ±0.5 kcal/mol)

reaction, barrier, reaction energy (kcal/mol)
C/C=N/CC(C)S >> C[C@H]1CN[C@H](C)S1  33.4  -12.0
C/C=N/CC(C)S >> C=NCC.CC=S  49.5  28.8
C/C=N/CC(C)S >> C=CS.C=NCC  64.6  31.5
C/C=N/CC(C)S >> C=CNCC(C)S  69.1  4.5
C/C=N/CC(C)S >> C/C=C/N=C/C.S  71.5  18.1
C/C=N/CC(C)S >> C=CC/N=C/C.S  74.4  24.5